Calculated relative energies of isomers, kcal/mol (gas phase, no zero-point energy; best shapes found)

C=C(C)C(CO)/N=C\S  0.0
C=C(C)/C(CO)=N/CS  2.6 ± 0.6
C=C(C)/C(CO)=[NH+]/C[S-]  19.9 ± 0.6

CC(=O)C1=C(C)C=N1  0.0
C=C1OC2(C)CN=C12  26.2 ± 0.6
CC1=C2N=CC2(C)O1  29.4 ± 0.6

C/N=C1/N=C(Cl)SC1=O  0.0
C=Nc1nc(Cl)sc1O  1.8 ± 0.6
C=[NH+]c1nc(Cl)sc1[O-]  5.9 ± 0.7

CC#CC(/C=N/[O-])S(C)=O  0.0
CC#CC(C=[N+]([O-])[O-])SC  0.9 ± 0.7
CC#CC([S-])/C=[N+](/[O-])OC  15.5 ± 0.7
CC#C/C(=C/N([O-])O)SC  18.5 ± 0.7

O=N/C(S)=C(/F)C1CS1  0.0
O/N=C1/SC1(F)/C=C/S  3.0 ± 2.1
O=NC(=S)/C(F)=C/CS  8.6 ± 2.1

CCCC(O)C(N)=O  0.0
CCCC(O)C(=N)O  12.7 ± 0.6
CCC/C(O)=C(\N)O  23.8 ± 0.6
CCC[C@H]1O[C@]1(N)O  32.6 ± 0.6